Computed reactions, easiest found (gas phase, electronic energies; products apart; from a machine-learned potential)

reaction, reaction energy, barrier (kJ/mol)
S=NSOS/C=C1/CN1>>O=S(N=S)C1(C=S)CN1,-25 ± 9,74 ± 9
C=C1SCSC1OC>>C=O.CC1=CSCS1,36 ± 2,199 ± 2
C=C1SCSC1OC>>CO/C=C1\CSCS1,4 ± 2,212 ± 3
C=C1SCSC1OC>>COC1SCCC1=S,-11 ± 2,273 ± 9
C=C1SCSC1OC>>CO/C=C(\C)SC=S,33 ± 3,286 ± 3
C=C1SCSC1OC>>CO/C=C(/C)SC=S,46 ± 2,291 ± 3
C=C1SCSC1OC>>C=C(C=S)SCOC,77 ± 2,301 ± 9
C=C1SCSC1OC>>C.C=C(C=O)SC=S,64 ± 3,361 ± 3
C=C1SCSC1OC>>C=C=C(OC)SCS,136 ± 2,392 ± 2